CC(=O)/C=C/S with 6 partners: lowest computed barriers found (gas phase, no zero-point energy; reactants and products apart; closed-shell steps only; machine-learned potential, ±0.6 kcal/mol)

| partner | products | barrier (kcal/mol) | reaction energy (kcal/mol) |
|---|---|---|---|
| formic acid | CC(O)(/C=C/S)OC=O | 12.4 | -5.5 |
| cyclopentadiene | CC(=O)[C@H]1[C@H](S)[C@H]2C=C[C@@H]1C2 | 15.4 | -25.4 |
| 2-methoxybutadiene | COC1=CC[C@H](S)[C@@H](C(C)=O)C1 | 22.2 | -40.3 |
| silane | C/C(=C/CS)O[SiH3] | 27.1 | -37.6 |
| methanol | COC(C)(O)/C=C/S | 35.4 | -7.8 |
| hydrazine | C=CS.CC(=O)NN | 64.3 | -11.7 |